Calculated reactions (electronic energies, gas phase; relative to separate molecules; closed-shell steps only)

# C[C@@H](N)/C(=C\S)[C@](C)(N)Cl

| product | barrier (kcal/mol) |
|---|---|
| C/C=C(\C=S)C(C)(N)Cl.N | 28 ± 1 |
| C/C(Cl)=C(\C=S)C(C)N.N | 62 ± 1 |
| C=C/C(=C\S)C(C)(N)Cl.N | 70 ± 1 |

# CNC(CO)COC

| product | barrier (kcal/mol) |
|---|---|
| C[NH2+]C([CH-]O)COC | 75 ± 1 |
| C=C(CO)NC.CO | 78 ± 1 |
| C=C(COC)NC.O | 79 ± 1 |
| CN(C)C(CO)CO | 79 ± 1 |
| C=O.CNCCOC | 95 ± 1 |
| CNC(C=O)COC.[H][H] | 99 ± 1 |

# BN1CC(C)=CC1F

| product | barrier (kcal/mol) |
|---|---|
| CC1=CC=[N+]([BH2-]F)C1 | 26 ± 1 |
| B=NC(F)C=C(C)C | 82 ± 1 |
| BN=C(F)CC(=C)C | 88 ± 1 |

# CC1(C)OSC=C1F

| product | barrier (kcal/mol) |
|---|---|
| CC(C)=C(F)C=S=O | 32 ± 1 |
| CC1(C)OC1(F)C=S | 53 ± 2 |
| CC(=O)C(C)(F)C=S | 59 ± 2 |
| CO/C(C)=C(/F)C=S | 73 ± 2 |

# S=C1NCCS1

| product | barrier (kcal/mol) |
|---|---|
| SC1=NCCS1 | 40 ± 1 |
| S=C=NCCS | 72 ± 1 |
| C=C.S=C1NS1 | 93 ± 1 |
| C=NC(=S)SC | 110 ± 1 |

# C=CC(P)OC.CC(=S)C(=O)S

| product | barrier (kcal/mol) |
|---|---|
| CO/C(P)=C\CC(C)(S)C(=O)S | 17 ± 1 |
| C=C(S[C@@H](C)[C@@H](P)OC)C(=O)S | 20 ± 1 |
| C=C(SCCC(P)OC)C(=O)S | 26 ± 1 |
| CO/C(P)=C/COC(S)C(C)=S | 41 ± 1 |

# CC[C@@H]1C[C@@H](C)[C@H](C#CS)O1

| product | barrier (kcal/mol) |
|---|---|
| CC[C@@H]1C[C@@H](C)[C@H](C=C=S)O1 | 45 ± 1 |
| C=CCC(CC)OC=C=CS | 62 ± 1 |
| C[C@@H]1C[C@@H]2O[C@H]1C(S)=C[C@@H]2C | 78 ± 2 |

# C[C@@H]1CO[C@@H](C)N1C(Cl)=C=O

| product | barrier (kcal/mol) |
|---|---|
| CC1=[N+](/C(Cl)=C/[O-])C(C)OC1 | 32 ± 1 |
| C=CCOC(C)/N=C(\Cl)C=O | 49 ± 1 |
| C=COCC(C)/N=C(\Cl)C=O | 50 ± 1 |
| CC1=NC(C)OC1.OC#CCl | 63 ± 1 |
| C=CN(C(Cl)=C=O)C(C)CO | 72 ± 1 |
| C=COCC(C)NC(Cl)=C=O | 76 ± 1 |